Reactions found by calculation (electronic energies, gas phase; products apart; closed-shell steps only; machine-learned potential)

C[C@:1]12CC=C[C@@H](F)[C@H:2]1[CH2:3][O:4]2 → C[C:1]1=[CH:2]C(F)C=CC1.[CH2:3]=[O:4] (retro-[2+2] cycloaddition): broken C1–O4, C2–C3; barrier 61.9 ± 0.7 kcal/mol, ΔE 11.4 ± 0.7 kcal/mol

F[C@@H]1C=CC[C@@:2]2([CH3:1])[C@@H]1C[O:3]2 → F[C@@H]1C=CC[C:2](=[CH2:1])[C@@H]1C[OH:3] (rearrangement): broken C1–H4, C2–O3; formed O3–H4; barrier 63.0 ± 0.7 kcal/mol, ΔE -4.6 ± 0.7 kcal/mol

C[C@:1]12CC=C[C@@H](F)[C@H:2]1[CH2:3][O:4]2 → C[C:1](C/C=C\C(F)[CH:2]=[CH2:3])=[O:4] (rearrangement): broken C1–C2, C3–O4; barrier 64.6 ± 0.7 kcal/mol, ΔE 2.8 ± 0.7 kcal/mol

C[C@@:1]12OC[C@@H:4]1[C@H:3](F)C=C[CH2:2]2 → C[C:1]1=[CH:4]CO1.F/[CH:3]=C/C=[CH2:2] (retro-[4+2] cycloaddition): broken C1–C2, C3–C4; barrier 71.6 ± 0.7 kcal/mol, ΔE 49.8 ± 0.7 kcal/mol

C[C@]12CC=C[C@@H](F)[C@H:1]1C[O:2]2 → C[C@]12CC=C[C@@H](F)[C-:1]1C[OH+:2]2 (hydrogen shift): broken C1–H3; formed O2–H3; barrier 93.7 ± 0.7 kcal/mol, ΔE 89.8 ± 0.7 kcal/mol

C=C[C@@H](C)[C@@:1](CO)([NH2:2])[OH:3] → C=CC(C)[C:1](CO)=[O:3].[NH3:2] (loss of ammonia): broken C1–N2, O3–H4; formed N2–H4; barrier 36.6 ± 0.6 kcal/mol, ΔE 9.4 ± 0.6 kcal/mol

C=C[C@@H](C)[C@@:1](CO)([NH2:2])[OH:3] → C=CC(C)[C:1](CO)=[NH:2].[OH2:3] (loss of water): broken C1–O3, N2–H4; formed O3–H4; barrier 55.8 ± 0.6 kcal/mol, ΔE 13.8 ± 0.6 kcal/mol

C[C@@H]([C@@](N)(O)C[OH:3])[CH:2]=[CH2:1] → C[C@H]1[C@@](N)(O)C[O:3][C@H:2]1[CH3:1] (rearrangement): broken O3–H4; formed C1–H4, C2–O3; barrier 59.9 ± 0.6 kcal/mol, ΔE -9.2 ± 0.6 kcal/mol

C[C@@H]([C@@](N)(O)C[OH:3])[CH:2]=[CH2:1] → C[C@H]1[C@@](N)(O)C[O:3][CH2:1][CH2:2]1 (rearrangement): broken O3–H4; formed C1–O3, C2–H4; barrier 73.2 ± 0.7 kcal/mol, ΔE -12.8 ± 0.6 kcal/mol

C=C[C@H:1](C)[C@:2](O)(CO)[NH2:3] → C=C[CH2:1]C.OC[C:2](O)=[NH:3] (fragmentation): broken C1–C2, N3–H4; formed C1–H4; barrier 98.3 ± 0.6 kcal/mol, ΔE 13.2 ± 0.6 kcal/mol

N[C@@H:1](CF)[C@@H:2]1C[O:3]1 → N/[C:1](CF)=[CH:2]/C[OH:3] (rearrangement): broken C1–H4, C2–O3; formed O3–H4; barrier 64.7 ± 0.5 kcal/mol, ΔE -13.3 ± 0.5 kcal/mol

N[C@@H](CF)[C@@H:1]1[CH2:2][O:3]1 → NC(CF)[CH2:1][CH:2]=[O:3] (rearrangement): broken C1–O3, C2–H4; formed C1–H4; barrier 65.3 ± 2.1 kcal/mol, ΔE -22.2 ± 0.5 kcal/mol

N[C@H:1]([C@@H]1CO1)[CH2:2][F:3] → N[C:1](C1CO1)=[CH2:2].[FH:3] (loss of hydrogen fluoride): broken C1–H4, C2–F3; formed F3–H4; barrier 67.2 ± 0.5 kcal/mol, ΔE 5.6 ± 0.5 kcal/mol

N[C@@H]([CH2:1]F)[C@@H:2]1C[O:3]1 → N[C@H]1[C@H:1](F)[C@H:2]1C[OH:3] (rearrangement): broken C1–H4, C2–O3; formed C1–C2, O3–H4; barrier 76.2 ± 0.5 kcal/mol, ΔE -0.8 ± 0.5 kcal/mol

CC(=O)[C@:1]1(C)N[C@:2]1(O)C#N → C/C([O-])=[C:1](C)\[NH+]=[C:2](/O)C#N (ring opening): broken C1–C2; barrier 35.7 ± 0.7 kcal/mol, ΔE 17.9 ± 0.7 kcal/mol

CC(=O)[C@]1(C)[NH:1][C@@:2]1(C#N)[OH:3] → CC(=O)C(C)([NH2:1])[C:2](C#N)=[O:3] (rearrangement): broken N1–C2, O3–H4; formed N1–H4; barrier 41.5 ± 0.7 kcal/mol, ΔE -13.9 ± 0.7 kcal/mol

CC(=O)[C@@]1(C)N[C@@:1]1([OH:2])[C:3]#[N:4] → CC(=O)C1(C)N[C:1]1=[O:2].[C-:3]#[NH+:4] (fragmentation): broken C1–C3, O2–H5; formed N4–H5; barrier 64.4 ± 0.7 kcal/mol, ΔE 33.6 ± 0.7 kcal/mol

C[C@]1(C([CH3:1])=[O:2])N[C@@]1(O)C#N → C[C@]1(C(=[CH2:1])[OH:2])N[C@@]1(O)C#N ([1,3] hydrogen shift): broken C1–H3; formed O2–H3; barrier 70.0 ± 0.7 kcal/mol, ΔE 12.5 ± 0.7 kcal/mol

CC(=O)[C@@]1(C)[NH:1][C@:2]1(C#N)[OH:3] → CC(=O)C1(C)[N:1]=[C:2]1C#N.[OH2:3] (loss of water): broken N1–H4, C2–O3; formed O3–H4; barrier 74.2 ± 0.8 kcal/mol, ΔE 24.2 ± 0.7 kcal/mol

C[C@]1(C(=O)[CH3:1])N[C@@]1(O)[C:2]#[N:3] → C[C@]12N[C@@]1(O)[C:2](=[NH:3])[CH2:1]C2=O (rearrangement): broken C1–H4; formed C1–C2, N3–H4; barrier 95.5 ± 0.7 kcal/mol, ΔE -4.7 ± 0.7 kcal/mol

C=C(N)[CH:1]([NH:2]C)[S:3]C(C)(C)F → C=C(N)/[CH:1]=[N:2]/C.CC(C)(F)[SH:3] (fragmentation): broken C1–S3, N2–H4; formed S3–H4; barrier 32.4 ± 0.8 kcal/mol, ΔE 11.3 ± 0.8 kcal/mol

CC(C)(F)SC([C:2](N)=[CH2:1])[NH:3]C → CC(C)(F)S[C@H]1[C@@:2](N)([CH3:1])[N:3]1C (rearrangement): broken N3–H4; formed C1–H4, C2–N3; barrier 64.2 ± 0.8 kcal/mol, ΔE 11.4 ± 0.8 kcal/mol

CNC(SC(C)(C)F)C(=[CH2:1])[NH2:2] → CNC(SC(C)(C)F)C([CH3:1])=[NH:2] ([1,3] hydrogen shift): broken N2–H3; formed C1–H3; barrier 67.2 ± 0.8 kcal/mol, ΔE -2.0 ± 0.8 kcal/mol

CNC(SC(C)(C)F)C(=[CH2:1])[NH2:2] → CNC(SC(C)(C)F)C(=[CH-:1])[NH3+:2] ([1,3] hydrogen shift): broken C1–H3; formed N2–H3; barrier 75.4 ± 0.8 kcal/mol, ΔE 68.2 ± 0.8 kcal/mol

C#CC(N/C(=C/Cl)[OH:2])=[CH2:1] → C#C/C(=[NH+]/C(=C/Cl)[O-:2])[CH3:1] ([1,5] hydrogen shift): broken O2–H3; formed C1–H3; barrier 29.2 ± 0.6 kcal/mol, ΔE 13.3 ± 0.6 kcal/mol

C=[C:2](C#[CH:1])[NH:3]/C(O)=[CH:4]/Cl → C=[C:2]=C=[CH:1][CH:4](Cl)C(O)=[NH:3] ([3,3] sigmatropic shift): broken C2–N3; formed C1–C4; barrier 34.1 ± 0.7 kcal/mol, ΔE -6.2 ± 0.7 kcal/mol

C#CC(=C)[NH:1]/[C:2](=C/Cl)[OH:3] → C#CC(=C)[NH2:1].ClC=[C:2]=[O:3] (fragmentation): broken N1–C2, O3–H4; formed N1–H4; barrier 43.6 ± 0.7 kcal/mol, ΔE 23.6 ± 0.6 kcal/mol

C#CC(=C)[NH:1]/C(O)=[CH:2]/Cl → C#CC(=C)/[N:1]=C(\O)[CH2:2]Cl ([1,3] hydrogen shift): broken N1–H3; formed C2–H3; barrier 54.3 ± 0.6 kcal/mol, ΔE -9.2 ± 0.6 kcal/mol

C=C(N/C([OH:3])=[CH:4]/Cl)[C:2]#[CH:1] → C=C1NC(=[O:3])[CH:4](Cl)[C:2]1=[CH2:1] (rearrangement): broken O3–H5; formed C1–H5, C2–C4; barrier 60.9 ± 0.6 kcal/mol, ΔE -55.3 ± 0.6 kcal/mol

C=C(N/C(=C/Cl)[OH:3])[C:2]#[CH:1] → C=C1N/C(=C/Cl)[O:3][C:2]1=[CH2:1] (rearrangement): broken O3–H4; formed C1–H4, C2–O3; barrier 61.0 ± 0.7 kcal/mol, ΔE -26.2 ± 0.6 kcal/mol